Loss of hydrogen cyanide, calculated barrier (gas phase, no zero-point energy; closed-shell steps only)

barrier in eV
- CC(F)(Cl)P1=CN=1 → C#N.C/C(F)=P\Cl: 1.60 ± 0.02
- CC(F)(Cl)P1=CN=1 → C#N.C/C(F)=P/Cl: 1.73 ± 0.02
- CC1CCC=C1C=N → C#N.CC1C=CCC1: 4.63 ± 0.09
- CN(C)SSC#N → C#N.C=[N+](C)S[S-]: 2.87 ± 0.03
- C=C=C(CC)N(N=C)C(N)Cl → C#N.C=C/C(CC)=N/C(N)Cl: 1.57 ± 0.03
- CN(N=S)C(O)(Cl)C#N → C#N.CN(N=S)C(=O)Cl: 2.53 ± 0.03